Calculated relative energies of isomers, kcal/mol (gas phase, no zero-point energy; best shapes found; machine-learned potential)

CCC(Br)CC(C)=S  0
CCCC(Br)C(C)=S  1 ± 1
CCC(CBr)C(C)=S  1 ± 1
C=C(S)C(CC)CBr  6 ± 1
C=C[C@H](CBr)[C@@H](C)S  7 ± 1

---

CC(C)(F)C1=CCC=CC1  0
CC(F)CC1=CCC=CC1  2 ± 1
C[C@]1(F)C[C@]12CC=CCC2  12 ± 1

---

C[C@]1(C(N)=O)CC[C@H]1F  0
C[C@@H]1C[C@@H](C(N)=O)[C@H]1F  0
C[C@]12C[C@H]([C@H]1F)[C@@]2(N)O  47 ± 1

---

C=CN1COC=C(C)C1=S  0
C=C1C(=S)N2CO[C@H]1[C@@H]2C  14 ± 1
C=C[N+]1=COCC(C)=C1[S-]  28 ± 1
CC1=COC[N+]2=C1SC[CH-]2  30 ± 1
C=C=[N+]1COCC(C)=C1[S-]  53 ± 1

---

CC1=C(C)NCN(C)C1  0
C=C(C)C(C)N/C=N\C  6 ± 1
C=NCNC(C)C(=C)C  18 ± 1
CC1=C(C)[N-]C[NH+](C)C1  36 ± 1
[CH2-]C1=C(C)CN(C)C[NH2+]1  60 ± 1

---

CCC(C)(CC)C(C)=O  0
CCC(C)CCC(C)=O  1 ± 1
CC[C@]1(C)CC[C@@]1(C)O  15 ± 1

---

CCC(C=O)OC(=N)NC  0
CCC(C=O)O/C(N)=N\C  5 ± 1
C=N[C@]1(N)OC[C@H](CC)O1  6 ± 1

---

N/C=N/C=N\S  0
N/C=[NH+]\C=N\[S-]  22 ± 2
N/C=[NH+]\C=N/[S-]  23 ± 2
N[C@H]1N[C@@H]1N=S  40 ± 2

---

C[C@@]12C[C@@H]1Cc1sccc12  0
C[C@@]12C[C@@H]1C=C1SC=C[C@@H]12  21 ± 1
C#CC1=C(C)CCCC1=S  28 ± 1
C#C[C@H]1C(=S)C[C@H]2C[C@]21C  46 ± 1
C[C@@]12C[C@@H]1C[C@@H]1SC=C=C12  72 ± 1
C#C/C=C(/S)CC1CC1=C  76 ± 1

---

C/C=C(\CCO)C(=O)C(C)=S  0
CC[C@]12OCC[C@@]1(C(C)=S)O2  3 ± 1
CC/C(=C/CO)C(=O)C(C)=S  3 ± 1
CCC1(C(=O)C(C)=S)CCO1  10 ± 1
C=C(S)C(=O)C1(CC)CCO1  10 ± 1
CC[C@]1(CC=O)O[C@@H]1C(C)=S  13 ± 1
CC[C@]12OC[C@H]1[C@@](C)(S)C2=O  16 ± 1